Calculated reaction path (electronic energies, gas phase; ±0.7 kcal/mol)

B/C(C)=C(/F)CC → CC[C@]1(F)B[C@@H]1C

17
reactant, positions in Å
B 2.1 0.1 0.2
C 0.8 -0.6 0.6
C 0.8 -2.0 1.1
C -0.4 -0.0 0.4
F -1.5 -0.7 0.7
C -0.8 1.3 -0.1
C -1.5 1.2 -1.5
H 3.1 -0.5 0.4
H 2.1 1.2 -0.2
H 0.4 -2.7 0.4
H 0.2 -2.1 2.0
H 1.8 -2.3 1.4
H 0.1 1.9 -0.2
H -1.4 1.8 0.6
H -0.8 0.8 -2.3
H -1.8 2.2 -1.8
H -2.4 0.6 -1.4

17
transition state, 47.5 kcal/mol above the reactant
B 1.6 0.7 0.9
C 1.0 -0.5 0.3
C 1.0 -2.0 0.2
C 0.0 0.4 0.6
F -0.9 0.2 1.7
C -0.6 1.4 -0.4
C -1.7 0.7 -1.2
H 2.0 -0.4 1.5
H 2.3 1.6 1.1
H 0.5 -2.3 -0.7
H 0.4 -2.5 1.0
H 2.0 -2.4 0.3
H 0.2 1.7 -1.0
H -1.0 2.2 0.1
H -1.3 -0.1 -1.8
H -2.2 1.3 -1.9
H -2.4 0.2 -0.5

17
product, 26.7 kcal/mol relative to the reactant
B 1.6 1.0 1.0
C 1.1 -0.5 0.7
C 1.2 -1.4 -0.4
C 0.1 0.6 0.9
F -0.7 0.6 2.0
C -0.7 1.1 -0.3
C -1.8 0.1 -0.7
H 1.3 -0.9 1.7
H 2.5 1.7 1.2
H 1.0 -0.9 -1.4
H 0.5 -2.2 -0.4
H 2.2 -1.9 -0.5
H -0.0 1.2 -1.2
H -1.1 2.1 -0.1
H -1.5 -0.9 -0.9
H -2.4 0.5 -1.5
H -2.5 0.0 0.2

Bond lengths, start to saddle to product (Å; atoms in order): B1–H8 1.19, 1.24, 2.06; B1–C4 2.49, 1.63, 1.54; C2–H8 2.35, 1.60, 1.10


CC#[O+].CS(=O)(=O)CC=N → CC(=O)[O+]=S(C)(=O)CC=N

20
reactant, positions in Å
C 0.5 1.4 1.4
C 1.5 0.6 0.6
N -0.7 1.2 1.5
S 0.7 0.1 -0.9
C 2.0 -0.7 -1.8
O -0.3 -1.0 -0.6
O 0.3 1.2 -1.7
H 1.0 2.2 2.1
H 2.3 1.2 0.3
H 1.8 -0.3 1.1
H -1.1 1.9 2.1
H 2.8 0.0 -2.0
H 2.4 -1.6 -1.2
H 1.6 -1.1 -2.8
C -2.5 -1.2 0.8
C -2.4 -0.1 -0.1
O -2.6 0.7 -0.8
H -3.5 -1.2 1.3
H -1.7 -1.2 1.5
H -2.5 -2.1 0.2

20
transition state, 38.2 kcal/mol above the reactant
C 0.3 1.6 1.5
C 1.2 0.8 0.7
N -0.5 0.9 2.3
S 0.6 0.4 -1.0
C 1.8 -0.6 -1.8
O -0.2 -1.3 -0.4
O 0.5 1.6 -1.8
H 0.3 2.7 1.5
H 2.1 1.4 0.4
H 1.5 -0.2 1.1
H -1.0 1.5 2.9
H 2.6 0.1 -2.0
H 2.1 -1.4 -1.1
H 1.4 -1.0 -2.6
C -2.5 -1.4 0.4
C -1.3 -0.7 -0.2
O -1.3 0.5 -0.5
H -3.4 -1.0 0.0
H -2.4 -1.3 1.4
H -2.5 -2.5 0.1

20
product, 2.4 kcal/mol relative to the reactant
C 0.5 1.5 1.7
C 1.3 0.8 0.6
N -0.5 0.8 2.1
S 0.5 0.8 -0.9
C 1.4 -0.3 -2.0
O 0.0 -1.9 0.3
O 0.2 2.0 -1.5
H 0.8 2.5 2.0
H 2.3 1.4 0.4
H 1.6 -0.2 0.9
H -1.0 1.4 2.8
H 2.4 0.3 -2.2
H 1.5 -1.2 -1.6
H 0.8 -0.3 -2.9
C -2.4 -1.5 0.4
C -0.9 -1.3 0.1
O -0.8 -0.0 -0.7
H -3.0 -1.4 -0.5
H -2.7 -0.7 1.1
H -2.5 -2.5 0.8

Bond lengths, start to saddle to product (Å; atoms in order): S4–O6 1.45, 1.98, 2.95; S4–O17 3.35, 1.93, 1.55; O6–C16 2.35, 1.27, 1.17


CC(=N)c1ccc(F)cc1 → C.N#Cc1ccc(F)cc1 (loss of methane)

18
reactant, positions in Å
C 0.4 0.3 1.6
C -0.7 -0.1 2.5
N 1.4 0.8 2.2
C 0.2 0.1 0.2
C -1.0 0.2 -0.4
C -1.2 0.0 -1.8
C -0.1 -0.2 -2.6
F -0.2 -0.4 -3.9
C 1.2 -0.3 -2.0
C 1.3 -0.1 -0.7
H -1.6 0.5 2.3
H -0.4 0.1 3.6
H -1.0 -1.1 2.3
H 2.1 1.1 1.4
H -1.9 0.3 0.2
H -2.2 0.1 -2.3
H 2.0 -0.5 -2.7
H 2.3 -0.2 -0.2

18
transition state, 100.5 kcal/mol above the reactant
C 0.1 1.5 0.8
C -0.1 0.6 2.6
N 0.1 2.7 0.8
C 0.1 0.4 -0.2
C -0.0 -1.0 0.1
C -0.0 -1.9 -1.0
C 0.1 -1.4 -2.3
F 0.1 -2.3 -3.3
C 0.2 -0.1 -2.6
C 0.2 0.8 -1.5
H -1.1 0.1 2.6
H -0.1 1.3 3.4
H 0.7 -0.0 2.7
H 0.0 1.9 2.0
H -0.1 -1.3 1.1
H -0.1 -3.0 -0.8
H 0.3 0.2 -3.6
H 0.3 1.9 -1.7

18
product, 3.5 kcal/mol relative to the reactant
C 0.1 1.8 0.1
C -0.2 0.3 3.8
N 0.1 2.7 0.9
C 0.1 0.7 -0.8
C 0.0 -0.6 -0.4
C 0.0 -1.6 -1.3
C 0.1 -1.3 -2.7
F 0.1 -2.3 -3.6
C 0.2 -0.0 -3.1
C 0.2 1.0 -2.2
H -1.2 -0.3 3.7
H -0.3 0.8 4.8
H 0.6 -0.4 3.8
H -0.1 1.0 3.0
H -0.1 -0.8 0.7
H -0.1 -2.7 -1.0
H 0.3 0.2 -4.2
H 0.3 2.0 -2.5

Changing bonds at start, saddle and product (Å; atoms numbered as listed): C1–C2 1.50, 2.02, 4.02; N3–H14 1.02, 1.38, 2.71; C2–H14 3.27, 1.46, 1.09